Hydrogen transfer between molecules: 4 computed examples (gas phase, electronic energies; relative to separate molecules; products in contact; machine-learned potential)

reaction energy in kcal/mol
C1=NCNON1.N=C1C(=O)N1S | C1=[NH+]ONCN1.N=C1C(=O)N1[S-] | -8 ± 1
C=C1N=CN=N1.CN1CC1(Cl)Br | C=C1[N-]C=NN1.C[N+]1=CC1(Cl)Br | 31 ± 2
C=C1N=CN=N1.CN1CC1(Cl)Br | C=C1N=CN[N-]1.C=[N+]1CC1(Cl)Br | 25 ± 2
FC1=COCS1.S=c1nc[nH]o1 | FC1=[S+]COC1.[S-]c1ncno1 | -3 ± 1